Easiest reactions found, calculated (gas phase, no zero-point energy; relative to separate molecules; ±0.8 kcal/mol)

C=C/C=C\Br.C=CC(=C)OC
→ COC1=CCC(/C=C\Br)CC1: ΔE -40.8 kcal/mol, barrier 25.6 kcal/mol
→ COC1=CCCC(/C=C\Br)C1: ΔE -36.9 kcal/mol, barrier 25.9 kcal/mol
→ C=C(OC)[C@@H]1CC=C[C@@H](Br)C1: ΔE -45.2 kcal/mol, barrier 26.7 kcal/mol
→ C=C(OC)[C@@H]1CCC=C[C@@H]1Br: ΔE -42.2 kcal/mol, barrier 27.8 kcal/mol
→ C=C[C@@H]1CC=C(OC)C[C@@H]1Br: ΔE -43.0 kcal/mol, barrier 28.8 kcal/mol
→ C=C[C@@]1(OC)CC=C[C@H](Br)C1: ΔE -37.4 kcal/mol, barrier 31.7 kcal/mol
→ C=C=C[C@@H](Br)[C@H](C)C(=C)OC: ΔE -10.8 kcal/mol, barrier 49.8 kcal/mol
→ C=CC(C)(CC=C=CBr)OC: ΔE -1.2 kcal/mol, barrier 53.0 kcal/mol